Computed reactions and barriers (gas phase, no zero-point energy; reactants and products apart)

reactant: C[C:1]1(N=[S:2])C[C:3]1=S
product: C[C:1]1=N[S:2][C:3](=S)C1
bonds: broken C1–C3; formed S2–C3
barrier: 8.8 ± 2.1 kcal/mol
reaction energy: -65.0 ± 2.1 kcal/mol

reactant: C[C:1]1(N=[S:2])C(=S)[CH2:3]1
product: C[C:1]1=N[S:2][CH2:3]C1=S
bonds: broken C1–C3; formed S2–C3
barrier: 16.8 ± 2.1 kcal/mol
reaction energy: -61.0 ± 2.1 kcal/mol

* * *

reactant: CC(C)=C(O)C(C)(P)C([NH2:1])=[S:2]
product: CC(C)=C(O)C(C)(P)C(=[NH:1])[SH:2]
bonds: broken N1–H3; formed S2–H3
barrier: 39.5 ± 0.8 kcal/mol
reaction energy: 13.2 ± 0.8 kcal/mol

reactant: CC(P)(C(=S)[NH2:3])[C:2](O)=[C:1](C)C
product: C[C@]1(P)C(=S)[NH:3][C:1](C)(C)[C@@H:2]1O
bonds: broken N3–H4; formed C1–N3, C2–H4
barrier: 72.7 ± 2.1 kcal/mol
reaction energy: -15.2 ± 0.8 kcal/mol

reactant: CC(C)=[C:1]([OH:2])[C:3](C)(P)C(N)=S
product: CC(C)=[C:1]=[O:2].C[CH:3](P)C(N)=S
bonds: broken C1–C3, O2–H4; formed C3–H4
barrier: 85.0 ± 0.8 kcal/mol
reaction energy: 16.8 ± 0.8 kcal/mol

reactant: CC(C)=C(O)[C:1](C)(P)[C:2](=S)[NH2:3]
product: CC(C)=C(O)[CH:1](C)P.S=[C:2]=[NH:3]
bonds: broken C1–C2, N3–H4; formed C1–H4
barrier: 90.4 ± 0.8 kcal/mol
reaction energy: 16.1 ± 0.8 kcal/mol

* * *

reactant: C/[C:4](CF)=C(/Cl)[O:3][NH:2][CH3:1]
product: C[CH:4](CF)C(Cl)=[O:3].[CH2:1]=[NH:2]
bonds: broken C1–H5, N2–O3; formed C4–H5
barrier: 19.7 ± 0.7 kcal/mol
reaction energy: -37.6 ± 0.6 kcal/mol

reactant: C[NH:1][O:2]/C(Cl)=[C:3](\C)CF
product: C[NH:1][C:3](C)(CF)C(Cl)=[O:2]
bonds: broken N1–O2; formed N1–C3
barrier: 22.8 ± 2.1 kcal/mol
reaction energy: -55.1 ± 0.6 kcal/mol

* * *

reactant: CCC(O)C[PH2:3].CN(N)[C:1](O)=[S:2]
product: CC[C@H](O)C[PH:3][C@@:1](O)(N(C)N)[SH:2]
bonds: broken P3–H4; formed C1–P3, S2–H4
barrier: 54.0 ± 0.9 kcal/mol
reaction energy: 5.7 ± 0.8 kcal/mol

reactant: CCC(O)C[PH2:3].CN(N)[C:1](O)=[S:2]
product: CC[C@H](O)C[PH:3][S:2][C@H:1](O)N(C)N
bonds: broken P3–H4; formed C1–H4, S2–P3
barrier: 59.5 ± 0.9 kcal/mol
reaction energy: -6.4 ± 0.8 kcal/mol

reactant: CCC(O)C[PH2:3].C[N:1](N)[C:2](O)=S
product: CCC(O)C[PH:3][C:2](O)([S-])[NH+:1](C)N
bonds: broken P3–H4; formed N1–H4, C2–P3
barrier: 61.5 ± 0.9 kcal/mol
reaction energy: 9.7 ± 0.8 kcal/mol

reactant: CCC(O)C[PH2:3].C[N:1](N)[C:2](O)=S
product: CCC(O)C[PH:3][N+:1](C)(N)[CH:2](O)[S-]
bonds: broken P3–H4; formed N1–P3, C2–H4
barrier: 64.1 ± 0.9 kcal/mol
reaction energy: 11.7 ± 0.8 kcal/mol

reactant: CCC(O)C[PH2:3].CN(N)[C:1](=S)[OH:2]
product: CCC(O)C[PH:3][OH:2].CN(N)[CH:1]=S
bonds: broken C1–O2, P3–H4; formed C1–H4, O2–P3
barrier: 68.9 ± 0.8 kcal/mol
reaction energy: -4.4 ± 0.8 kcal/mol

reactant: CCC(O)C[PH2:3].CN(N)[C:1](O)=[S:2]
product: CC[C@H](O)C[PH:3][S:2][C@@H:1](O)N(C)N
bonds: broken P3–H4; formed C1–H4, S2–P3
barrier: 69.4 ± 2.2 kcal/mol
reaction energy: -6.6 ± 0.8 kcal/mol

* * *

reactant: C(/N=[N:2]\[SH:3])=[CH2:1]
product: C(=[N+]=[N-:2])[CH2:1][SH:3]
bonds: broken N2–S3; formed C1–S3
barrier: 27.9 ± 0.3 kcal/mol
reaction energy: -10.1 ± 0.4 kcal/mol

reactant: C(/N=N\[SH:2])=[CH2:1]
product: C(=N/N=[S:2])/[CH3:1]
bonds: broken S2–H3; formed C1–H3
barrier: 34.5 ± 0.4 kcal/mol
reaction energy: 1.9 ± 0.3 kcal/mol

* * *

reactant: C[C@:1]1([OH:2])[C@@H]2OCO[C@@H:3]21
product: C[C:1](C1OCO[CH2:3]1)=[O:2]
bonds: broken C1–C3, O2–H4; formed C3–H4
barrier: 51.4 ± 0.3 kcal/mol
reaction energy: -29.1 ± 0.3 kcal/mol

reactant: C[C@@:1]1(O)[C@H:2]2OCO[C@@H:3]12
product: C/[C:1](O)=[C:2]1/OCO[CH2:3]1
bonds: broken C1–C3, C2–H4; formed C3–H4
barrier: 68.4 ± 0.4 kcal/mol
reaction energy: -21.0 ± 0.3 kcal/mol